Calculated reactions (gas phase, electronic energies; products apart; ±2 kJ/mol)

reactant: C[S:2](=O)(O[CH2:1][SiH3:4])=[O:3]
product: C[S:2]1(=O)([O:3][SiH3:4])O[CH2:1]1
bonds: broken C1–Si4; formed C1–S2, O3–Si4
barrier: 214 kJ/mol
reaction energy: 143 kJ/mol

reactant: C[S:1](=O)(OC[SiH3:3])=[O:2]
product: C[SH:1]1(=O)OC[SiH2:3][O:2]1
bonds: broken Si3–H4; formed S1–H4, O2–Si3
barrier: 255 kJ/mol
reaction energy: 131 kJ/mol

reactant: CS(=O)([O:2][CH2:1][SiH3:4])=[O:3]
product: CS(=O)(=[O:2])[OH:3].[CH2:1]=[SiH2:4]
bonds: broken C1–O2, Si4–H5; formed O3–H5
barrier: 263 kJ/mol
reaction energy: 122 kJ/mol

reactant: O=S(OC[SiH3])([CH3:1])=[O:2]
product: O=S(OC[SiH3])(=[CH2:1])[OH:2]
bonds: broken C1–H3; formed O2–H3
barrier: 286 kJ/mol
reaction energy: 203 kJ/mol

reactant: C[S:2](=O)(O[CH2:1][SiH3])=[O:3]
product: C[S:2]1(=O)([OH:3])O[CH:1]1[SiH3]
bonds: broken C1–H4; formed C1–S2, O3–H4
barrier: 314 kJ/mol
reaction energy: 240 kJ/mol